N#Cc1ccc(CN=C=S)cc1 with 6 partners: lowest computed barriers found (gas phase, no zero-point energy; relative to separate molecules; machine-learned potential, ±1 kcal/mol)

| partner | products | barrier (kcal/mol) | reaction energy (kcal/mol) |
|---|---|---|---|
| formic acid | N#Cc1ccc(C/N=C(/S)OC=O)cc1 | 25.5 | 5.9 |
| hydrogen bromide | N=C(Br)c1ccc(CN=C=S)cc1 | 31.4 | -6.0 |
| cyclopentadiene | N#C[C@]12C=C[C@](CN=C=S)(C=C1)[C@@H]1C=CC[C@@H]12 | 31.6 | 2.6 |
| imidazole | N#Cc1ccc(CN2C(=S)[C@@H]3N=C[C@H]2N3)cc1 | 34.4 | 10.5 |
| hydrogen sulfide | N#Cc1ccc(CN=C(S)S)cc1 | 34.8 | -3.0 |
| silane | N#Cc1ccc(CN([SiH3])C=S)cc1 | 35.1 | -32.6 |